Calculated start, saddle point and product (gas phase, electronic energies; ±0.6 kcal/mol)

C/C=C(/C#N)OCS → C/C=C(\O)C#N.C=S

Reactant (Å):
C -0.35 1.82 1.29
C 0.83 1.01 0.88
C 0.85 0.19 -0.18
C 2.02 -0.58 -0.51
N 2.93 -1.23 -0.80
O -0.21 0.08 -1.04
C -0.56 -1.24 -1.40
S -1.22 -2.23 -0.04
H -0.66 1.55 2.30
H -0.10 2.88 1.31
H -1.19 1.67 0.61
H 1.74 1.09 1.45
H -1.30 -1.14 -2.19
H 0.30 -1.79 -1.78
H -2.38 -1.58 0.05

Transition state (Å), 47.6 kcal/mol above it:
C -0.47 1.37 1.63
C 0.73 0.99 0.83
C 0.74 0.34 -0.33
C 1.94 0.04 -1.05
N 2.91 -0.23 -1.64
O -0.41 -0.07 -1.00
C -0.56 -1.66 -1.30
S -1.96 -1.95 -0.29
H -0.36 1.00 2.65
H -0.55 2.46 1.69
H -1.40 0.97 1.23
H 1.70 1.29 1.20
H -0.69 -1.68 -2.38
H 0.39 -2.08 -0.98
H -1.30 -0.29 -0.34

Product (Å), at 12.5 kcal/mol:
C -0.63 1.26 1.52
C 0.64 1.19 0.73
C 0.71 0.86 -0.56
C 1.97 0.85 -1.26
N 2.97 0.80 -1.83
O -0.33 0.51 -1.37
C -0.48 -2.62 -0.79
S -1.71 -2.03 0.06
H -0.73 0.40 2.19
H -0.65 2.16 2.14
H -1.51 1.27 0.88
H 1.57 1.42 1.23
H 0.13 -1.98 -1.42
H -0.23 -3.67 -0.76
H -1.02 0.09 -0.83

Bond lengths, start to saddle to product (Å; atoms in order): O6-C7 1.42, 1.62, 3.18; S8-H15 1.34, 1.78, 2.40; O6-H15 2.94, 1.12, 0.97